Addition: 25 computed examples (gas phase, no zero-point energy; relative to separate molecules; closed-shell steps only)

(barrier, reaction energy; kcal/mol)
CC(=O)SCN.N#CC1=C(S)C1 → CC(O)(SCN)SC1=C(C#N)C1: 33.6 ± 0.8, -1.8 ± 0.9
FC1=C(F)C1.N=C1CC(O)O1 → N=C1C[C@@H](O[C@]2(F)C[C@H]2F)O1: 43.6 ± 0.8, -53.3 ± 0.8
C/C=C/CF.C=C(O)C=S → C=C(O)[C@@H](S)[C@@H](C)/C=C\F: 30.9 ± 0.7, -15.3 ± 0.7
C=CCCSS.O=CNC(=O)F → O=CNC(O)(F)C/C=C/CSS: 43.4 ± 0.9, -8.0 ± 0.8
Br[C@@H]1[C@@H]2OCN12.O=C=C1CC=N1 → O=C(C1=NCC1)[C@@]1(Br)[C@@H]2OCN21: 55.3 ± 2.2, -35.4 ± 0.8
C=CC(=S)CC.Cc1nccn1O → CCC(=S)CCOn1ccnc1C: 44.3 ± 0.9, -15.9 ± 0.9
C=CCC1CO1.SN=C1CCC1 → C[C@@H](C[C@@H]1CO1)SN=C1CCC1: 44.5 ± 2.2, -28.6 ± 0.8
C=C(N)CCCl.C=C1C=CC1=O → CC1(CC(=N)CCCl)C=CC1=O: 35.6 ± 0.8, -29.0 ± 0.8
BrC1=CNOC1.O=CCBr → BrCCOC1NOC=C1Br: 34.7 ± 0.7, -14.8 ± 0.7
CCCC1=CNO1.ClC1=NNN1Cl → CCC[C@@]1([C@@]2(Cl)NNN2Cl)C=NO1: 20.2 ± 0.9, -28.3 ± 0.9
ClC1CPN1.N=CC(=O)C=O → O=C/C([O-])=C/[NH2+]P1CC(Cl)N1: 11.5 ± 0.8, -13.5 ± 0.8
C1=CSNOC1.C[C@@H]1C[C@@H](S)S1 → C[C@@H]1C[C@@H](S[C@H]2CONSC2)S1: 52.7 ± 2.2, -23.1 ± 0.8
C=C(N)CCCl.C=C1C=CC1=O → C=C1C=CC1(O)CC(=N)CCCl: 16.4 ± 0.8, -14.1 ± 0.8
C=C(C=O)ON.NO/C(O)=N/O → CC(C=O)(ON)O/C(=N\O)ON: 29.3 ± 0.8, -10.7 ± 0.8
C=NOC1CS1.ClC1=CCC=C1 → C=NO[C@@]1([C@@H]2CCC=C2Cl)CS1: 50.0 ± 0.8, -24.8 ± 0.8
C=NOCC=S.CC(C)NS → CC(C)NSN(C)OCC=S: 33.4 ± 0.8, -10.9 ± 0.8
C=NN=C=CN.Oc1ncco1 → NC=C=N/N=C\[C@@H]1C=N[C@@H](O)O1: 53.3 ± 0.8, -6.2 ± 0.8
C=C(C=O)ON.NO/C(O)=N/O → C=C(ON)C(O)O/C(=N\O)ON: 34.1 ± 0.8, -3.9 ± 0.8
C/C(F)=N\N.COBC(C)C → CC(C)BOCC(C)(F)NN: 72.3 ± 0.8, -17.5 ± 0.8
CN=C=NOC.Cc1ccns1 → C/N=C(/[N-]OC)[n+]1ccc(C)s1: 21.1 ± 0.8, +19.4 ± 0.8
C=C(O)CC=N.CC1SSC1=S → C=C(CC=N)OS[C@@H]1SS[C@H]1C: 63.5 ± 0.9, +9.2 ± 0.8
C=NOC1CS1.ClC1=CCC=C1 → CN(O[C@@H]1CS1)[C@@H]1C=CC=C1Cl: 37.1 ± 0.8, -7.9 ± 0.8
BrC1=CNOC1.O=CCBr → Br/C=C\OC1(Br)CNOC1: 41.3 ± 0.7, -11.3 ± 0.7
C/C=N/OC.Nc1[nH]ncc1O → CCN(OC)C1(N)NN=CC1=O: 33.8 ± 0.8, +0.1 ± 0.8
CC1=C(Br)CO1.N=CN1OC1S → C=C1OC[C@@]1(Br)[C@@H](N)N1O[C@@H]1S: 32.0 ± 0.8, -24.5 ± 0.8